Calculated reactions, lowest barriers found (electronic energies, gas phase; products apart; ±2 kJ/mol)

reactant: C/C([SiH3])=C(\N)C(S)Cl
product: C[C@@H]([SiH3])C(=[NH2+])[C@H]([S-])Cl
barrier: 111 kJ/mol
reaction energy: 74 kJ/mol

reactant: C/C([SiH3])=C(\N)C(S)Cl
product: C/C([SiH3])=C(\N)C=S.Cl
barrier: 142 kJ/mol
reaction energy: 38 kJ/mol